Computed reactions and their energies (electronic energies, gas phase; reactants and products apart; machine-learned potential, ±0.8 kcal/mol)

{
 "reactant": "CCN[C@](O)(C#N)[C@H](O)Cl",
 "reactions_kcal_mol": [
  {
   "product": "CCNC(O)(C#N)C=O.Cl",
   "reaction_energy": 13.5,
   "type": "loss of hydrogen chloride"
  },
  {
   "product": "CC/N=C(\\C#N)C(O)Cl.O",
   "reaction_energy": 9.5,
   "type": "loss of water"
  }
 ]
}
{
 "reactant": "C#CBC=C.S=C1C=NPC1",
 "reactions_kcal_mol": [
  {
   "product": "C#C[BH-]1C(C)[S+]1C1=CN=[PH]=C1",
   "reaction_energy": -29.8
  },
  {
   "product": "C=CBC(=C)SC1=CN=[PH]=C1",
   "reaction_energy": -34.8,
   "type": "addition"
  },
  {
   "product": "C#CB(C=C)SC1=CNPC1",
   "reaction_energy": -47.5,
   "type": "addition"
  }
 ]
}